[4+2] cycloaddition, calculated barrier and reaction energy (electronic energies, gas phase; relative to separate molecules; machine-learned potential, ±4 kJ/mol)

barrier, reaction energy in kJ/mol
CPCC1=CC1.N#C/N=C\Cl>>CPC[C@]12C[C@H]1[C@@H](Cl)N=C=N2  83  -98
C=Cc1nosc1=O.O/C=C1\CO1>>O=C1SON2C1=CC[C@]1(CO1)[C@@H]2O  85  -166
C=C(C)B(N)S.N=CC#CC=O>>CC1(B(N)S)CNC=C=C1C=O  121  -83
CPCC1=CC1.N#C/N=C\Cl>>CPC[C@]12C[C@H]1N=C=N[C@H]2Cl  101  -92
C=C(F)C(=O)S.COC(=S)CBr>>COC1(CBr)CC(F)=C(S)OS1  149  +40
C=C(F)C(=O)S.COC(=S)CBr>>COC1(CBr)OC(S)=C(F)CS1  98  -8